Easiest reactions found, calculated (gas phase, no zero-point energy; reactants and products apart; closed-shell steps only)

Reactions of CC[C@@]1(F)[C@@H]2[SiH2][C@@H]21

| product | barrier (kJ/mol) | reaction energy (kJ/mol) |
|---|---|---|
| CCC1=CC1[SiH2]F | 146 ± 2 | -140 ± 2 |
| C[C@@]1(CF)[C@@H]2[SiH2][C@@H]21 | 388 ± 2 | 33 ± 2 |

Reactions of C[C@@H]1C(=S)C[C@@H]1S

| product | barrier (kJ/mol) | reaction energy (kJ/mol) |
|---|---|---|
| C/C=C(\S)CC=S | 119 ± 2 | -6 ± 2 |
| C=C(S)C(C)C=S | 135 ± 2 | 1 ± 2 |
| C/C=C\S.C=C=S | 186 ± 2 | 104 ± 2 |
| C=CS.CC=C=S | 201 ± 2 | 110 ± 2 |
| CC1=C(S)CC1S | 213 ± 2 | 10 ± 2 |
| CCC(=S)CC=S | 279 ± 2 | -8 ± 2 |
| C[C@H]1[C@@H]2C[C@@]1(S)S2 | 282 ± 2 | 82 ± 2 |
| C=CC(S)CC=S | 285 ± 2 | 17 ± 2 |
| CC(=S)C(C)C=S | 290 ± 2 | -18 ± 2 |
| CC1C=CC1=S.S | 296 ± 2 | 89 ± 2 |

Reactions of C/C=C1\CCONC1C

| product | barrier (kJ/mol) | reaction energy (kJ/mol) |
|---|---|---|
| C/C=C(\CC=O)C(C)N | 252 ± 9 | -135 ± 3 |
| C/C=C(\CCO)C(C)=N | 303 ± 3 | -140 ± 3 |
| C=C/C(=C\C)C(C)NO | 332 ± 3 | 42 ± 3 |
| CC[C@@]12CCON1[C@@H]2C | 335 ± 3 | 39 ± 3 |
| C/C=C1\C[C@@H](O)N[C@H]1C | 353 ± 9 | -156 ± 3 |
| CC[C@@]12CCON1[C@H]2C | 364 ± 3 | 33 ± 3 |

Reactions of CCC(O)(S)C=C=NC

| product | barrier (kJ/mol) | reaction energy (kJ/mol) |
|---|---|---|
| CCC(=O)C=C=NC.S | 141 ± 3 | 12 ± 3 |
| CCC(O)([S-])CC#[N+]C | 168 ± 3 | 105 ± 3 |
| CCC(=S)C=C=NC.O | 177 ± 3 | 15 ± 3 |
| C#CNC.CCC(=O)S | 192 ± 3 | 88 ± 3 |

Reactions of C=CC/C(Cl)=C/C

| product | barrier (kJ/mol) | reaction energy (kJ/mol) |
|---|---|---|
| C=C[C@@]1(Cl)C[C@H]1C | 254 ± 2 | 34 ± 2 |
| C[C@@H]1C[C@@H]2C[C@@]21Cl | 260 ± 2 | 51 ± 2 |
| C=CC=C=CC.Cl | 276 ± 2 | 114 ± 2 |
| C=C[C@@]1(Cl)C[C@@H]1C | 279 ± 2 | 32 ± 2 |
| C/C=C(\Cl)C1CC1 | 287 ± 9 | 22 ± 2 |
| C#C.C=C(Cl)CC | 300 ± 2 | 165 ± 2 |

Reactions of CCSC1=CNO1.N#CC(=C=O)N1NS1

| product | barrier (kJ/mol) | reaction energy (kJ/mol) |
|---|---|---|
| CCSC1(/N=C/C(=C=O)N2NS2)C=NO1 | 155 ± 4 | -88 ± 4 |